Computed reactions and their energies (gas phase, electronic energies; products apart; closed-shell steps only; machine-learned potential, ±1.8 kJ/mol)

reaction, reaction energy (kJ/mol)
CCCC1(C)CCCC1 >> CC1=CCCC1.CCC  79
C=CC(=C)CBr >> BrCC1=CCC1  38
C=CC(=C)CBr >> BrCC=C1CC1  79
C=CC(=C)CBr >> C=C/C(C)=C\Br  -4